[1,2] hydrogen shift, calculated reaction energy (gas phase, no zero-point energy; closed-shell steps only; machine-learned potential)

reaction energy in kJ/mol
CO[SiH](N)N=O>>CO/[Si](N)=[NH+]/[O-]  38 ± 9
COC(C)/C=N/O>>COC(C)/C=[NH+]/[O-]  51 ± 2
CCC/C(=N\N)C(C)C=O>>CCC/C(=[NH+]\[NH-])C(C)C=O  89 ± 3
O=NC1=CCNC1>>[O-]/N=C1/CC=[NH+]C1  114 ± 2
CNC1NCCS/C1=N\O>>CNC1NCCS/C1=[NH+]\[O-]  46 ± 3
C/N=C\C(C)CN>>CN[C]C(C)CN  122 ± 2
C=C[C@H]1N=C[C@@H](C)O1>>C=CC1=[NH+][CH-]C(C)O1  134 ± 3
COC1=C/C(=[O+]/C)[BH2-]C1=O>>COC1=CC(OC)BC1=O  37 ± 3
C=C/C(S)=C\S>>C=CC(=[SH+])C[S-]  176 ± 9
O=c1ccso1>>O=C1C[C]SO1  160 ± 2
COC/C=[O+]/CC(F)F>>C/[O+]=C/COCC(F)F  -11 ± 3
CC1NC=NC1(C)C>>CC1N[C]NC1(C)C  94 ± 2